Lowest calculated barriers found (gas phase, no zero-point energy; reactants and products apart; machine-learned potential)

**C1=C(C2NCS2)C1**

| product | barrier (kJ/mol) | reaction energy (kJ/mol) |
|---|---|---|
| [S-]C/[NH+]=C\C1=CC1 | 116 ± 9 | 64 ± 2 |
| C=[NH+]C([S-])C1=CC1 | 128 ± 2 | 77 ± 2 |

**CS[C@]1(N)CNCC[C@@H]1C**

| product | barrier (kJ/mol) | reaction energy (kJ/mol) |
|---|---|---|
| CC1CCNCC1=N.CS | 189 ± 3 | 78 ± 3 |
| CSC1=CNCCC1C.N | 324 ± 3 | 43 ± 3 |
| C[NH2+][C@@]1([S-])CNCC[C@@H]1C | 333 ± 3 | 109 ± 3 |
| C=NCCC(C)[C]N.CS | 358 ± 3 | 301 ± 3 |
| C.C[C@H]1CCN[C@H]2S[C@@]12N | 364 ± 3 | 61 ± 3 |
| C=NCC(N)(SC)C(C)C | 462 ± 3 | 75 ± 3 |

**C[C@]1(CN)C[C@H](O)O1**

| product | barrier (kJ/mol) | reaction energy (kJ/mol) |
|---|---|---|
| CC(O)(CN)CC=O | 172 ± 2 | -44 ± 2 |
| C=C(C)CN.O=CO | 210 ± 2 | -7 ± 2 |
| C=CO.CC(=O)CN | 239 ± 3 | 47 ± 2 |

**C=C(CO)N=O.CC1N=C1C#N**

| product | barrier (kJ/mol) | reaction energy (kJ/mol) |
|---|---|---|
| C=C(COC(=N)C1=NC1C)N=O | 225 ± 4 | -66 ± 4 |